Addition: 6 computed examples (gas phase, no zero-point energy; relative to separate molecules; closed-shell steps only)

reaction energy in kcal/mol
C#COC(F)(F)F.C=CO | C=C(CC=O)OC(F)(F)F | -59.7 ± 0.7
C#CB(O)O.C=COC | C#CB(O)OC(C)OC | -17.8 ± 0.6
C#COC(F)(F)F.C=CO | C=COC(=C)OC(F)(F)F | -44.1 ± 0.7
C#CN.c1cc[nH]c1 | N/C=C/C1C=CN=C1 | -24.0 ± 0.6
C/C=C\C=N/O.N[C@]1(O)O[C@@H]1O | CC[C@@H](/C=N\O)N[C@]1(O)O[C@@H]1O | -15.0 ± 0.8
C#CC#N.C#N | N#CC#CC=N | -9.9 ± 0.4